Lowest calculated barriers found (electronic energies, gas phase; reactants and products apart; closed-shell steps only)

CC1OC=CO1.Cl[C@H]1C=N[C@@H]1Cl
  C[C@@H]1OC[C@@H]([C@H]2N=C(Cl)[C@H]2Cl)O1   ΔE = -31 ± 1 kcal/mol   Ea = 30 ± 1 kcal/mol
  C[C@H]1OC[C@H](N2C=C(Cl)[C@H]2Cl)O1   ΔE = -17 ± 1 kcal/mol   Ea = 36 ± 1 kcal/mol


CC#CC1=NOS1.SCC12C=C1C2
  CC#CC(/N=C1\C=C(CS)C1)=S=O   ΔE = -107 ± 1 kcal/mol   Ea = 10 ± 1 kcal/mol


CC(C)(C)OC#CN
  C=C(C)C.NC=C=O   ΔE = -7 ± 1 kcal/mol   Ea = 33 ± 1 kcal/mol
  C=C(C)C.NC#CO   ΔE = +21 ± 1 kcal/mol   Ea = 55 ± 1 kcal/mol
  CC1(C)CC([C]N)O1   ΔE = +2 ± 1 kcal/mol   Ea = 57 ± 2 kcal/mol
  CC(C)(C)C([O-])=C=[NH2+]   ΔE = -13 ± 1 kcal/mol   Ea = 61 ± 2 kcal/mol
  CC(C)(C)O[C]C=N   ΔE = +13 ± 1 kcal/mol   Ea = 72 ± 1 kcal/mol


CS[C@]1(C)C[Si@@H]1O
  CSC(C)C[SiH]=O   ΔE = +3 ± 1 kcal/mol   Ea = 58 ± 1 kcal/mol


CC#CC1=CC=C(Br)C1(C)C
  CC#CC1(C)C=CC(Br)=C1C   ΔE = +6 ± 1 kcal/mol   Ea = 47 ± 1 kcal/mol


C[C@]1(C#N)S[C@@H]1NN
  CC(S)(C#N)/C=N/N   ΔE = -4 ± 1 kcal/mol   Ea = 26 ± 1 kcal/mol